Calculated reaction path (electronic energies, gas phase; from a machine-learned potential, ±0.02 eV)

OB(O)CC=S → C=CSB(O)O ([1,3] shift of a group)

Reactant (Å):
C -0.77 1.11 -1.07
C 0.16 0.92 0.09
S -1.54 -0.07 -1.87
B 0.35 -0.60 0.49
O -0.48 -1.11 1.44
O 1.36 -1.29 -0.12
H -0.94 2.14 -1.38
H -0.23 1.50 0.92
H 1.11 1.38 -0.18
H -0.36 -2.04 1.63
H 1.41 -2.22 0.11

Transition state (Å), 1.30 eV above it:
C -0.44 1.15 -1.00
C 0.13 1.16 0.27
S -1.44 -0.19 -1.25
B -0.07 -0.69 0.16
O -0.66 -1.28 1.28
O 1.13 -1.20 -0.37
H -0.13 1.78 -1.83
H -0.56 1.13 1.11
H 1.04 1.72 0.45
H -0.01 -1.75 1.80
H 1.06 -2.13 -0.55

Product (Å), at -0.45 eV:
C 0.17 1.26 0.07
C 0.04 2.56 0.30
S -1.09 0.11 0.48
B -0.35 -1.47 -0.01
O -1.13 -2.56 0.22
O 0.90 -1.49 -0.55
H 1.06 0.84 -0.39
H -0.84 2.98 0.75
H 0.84 3.24 0.03
H -0.75 -3.40 -0.05
H 1.23 -2.36 -0.78

Changing bonds at start, saddle and product (Å; atoms numbered as listed): C2–B4 1.58, 1.86, 4.06; S3–B4 3.06, 2.03, 1.81